Calculated reaction energies (gas phase, no zero-point energy; relative to separate molecules; products apart, ions in contact; closed-shell steps only)

**C=C=C(C)C1CCC1=C**

| product | reaction energy (kJ/mol) | kind |
|---|---|---|
| C#C[C@@]1(C)[C@@H]2CC[C@@]21C | 29 ± 2 |  |
| C=C=C(C)[C@@]12CC[C@@H]1C2 | 25 ± 2 |  |

**C[C@@H]1S[C@@H]1S.S=C=C=C1BC1**

| product | reaction energy (kJ/mol) | kind |
|---|---|---|
| C[C@@H]1S[C@@H]1SC(=S)/C=C1/BC1 | -192 ± 9 | addition |

**CN[C@@](C)(O)[C@@H](Cl)[C@H](C)O**

| product | reaction energy (kJ/mol) | kind |
|---|---|---|
| CC(=O)[C@@H](Cl)[C@H](C)O.CN | 40 ± 3 | loss of methylamine |
| C.CNC(=O)[C@@H](Cl)[C@H](C)O | -33 ± 3 | loss of methane |

**C=C[C@@H]1NP(C)C[C@H]1C**

| product | reaction energy (kJ/mol) | kind |
|---|---|---|
| C=CCP(C)N/C=C/C | 61 ± 3 |  |
| C[C@@H]1CP(C)N2[C@H]1[C@H]2C | 58 ± 3 |  |
| C=CC1[NH2+]P(C)C[C-]1C | 299 ± 3 | hydrogen shift |
| C[C@@H]1CP2C[C@H](C)[C@@H]1N2 | -67 ± 3 |  |
| CP1C[C@H]2CCC[C@@H]2N1 | -36 ± 3 |  |

**CCC1BN1.COON(C)F**

| product | reaction energy (kJ/mol) | kind |
|---|---|---|
| CC/C=[NH+]\BF.C[N-]OOC | -247 ± 9 |  |

**NC(N)CCl.O=CO**

| product | reaction energy (kJ/mol) | kind |
|---|---|---|
| NC(CCl)NC(O)O | -7 ± 2 | addition |

**C1N[C@H]2C[C@@H]1CN2**

| product | reaction energy (kJ/mol) | kind |
|---|---|---|
| NCC1CC=NC1 | -4 ± 2 |  |
| NCC1C=CNC1 | 21 ± 2 |  |
| CC1CN=CNC1 | -32 ± 2 |  |
| C=NC1CCCN1 | 30 ± 2 |  |

**C=NC(=O)O.FC1=CC2CN12**

| product | reaction energy (kJ/mol) | kind |
|---|---|---|
| OC1=NC[C@@H]2[C@H]3CN3[C@]2(F)O1 | -190 ± 3 | [4+2] cycloaddition |
| O=C(O)N1C[C@@H]2C(F)=NC[C@@H]21 | -341 ± 3 |  |
| OC1=NC[C@@]2(F)[C@@H](O1)[C@H]1CN12 | -161 ± 3 | [4+2] cycloaddition |
| OC(O)=NCC12C=C(F)N1C2 | -62 ± 3 | addition |
| C=NC(=O)O[C@@H]1[C@@H](F)N2C[C@@H]12 | -113 ± 3 | addition |

**C[C@H]1[C@@H]2CC[C@H]1O2**

| product | reaction energy (kJ/mol) | kind |
|---|---|---|
| C/C=C/CCC=O | -50 ± 1 |  |
| C[C@@H]1C=CC[C@@H]1O | -77 ± 1 |  |

**C/C=N\CC(C)(C)C(C)C**

| product | reaction energy (kJ/mol) | kind |
|---|---|---|
| C=C(C)C(C)C.C=NCC | 100 ± 3 |  |
| C[C]NCC(C)(C)C(C)C | 134 ± 3 | [1,2] hydrogen shift |
| C[C@@H]1C[C@@H](C)C(C)(C)CN1 | -71 ± 3 |  |
| C=C(C)C/N=C\C.CCC | 95 ± 3 |  |
| C.C/C=N\CC(C)=C(C)C | 82 ± 3 | loss of methane |

**C/C=C/SP.OCC=S**

| product | reaction energy (kJ/mol) | kind |
|---|---|---|
| C=CC(SP)SCCO | -83 ± 3 | addition |
| CCC(SP)S/C=C/O | -99 ± 3 | addition |
| C/C=C/SPC(S)CO | -104 ± 3 | addition |

**CC([SiH3])/C(O)=C/N=C=S**

| product | reaction energy (kJ/mol) | kind |
|---|---|---|
| CC([SiH3])C(=O)/C=N\C=S | 65 ± 3 | [1,5] hydrogen shift |
| C[C@@H]([SiH3])C(=O)[C@H]1N=C1S | 119 ± 3 |  |
| CC([SiH3])c1cnc(S)o1 | -19 ± 3 |  |
| C[C@@H]1[SiH2][C@]1(O)/C=N\C=S | 145 ± 3 |  |
| O[C@@]1(/C=N\C=S)C[C@H]1[SiH3] | 121 ± 3 |  |